Calculated reactions (electronic energies, gas phase; relative to separate molecules)

Reactions of Br.O=S=O
- O=S(O)Br: activation energy 23.4 ± 0.3 kcal/mol  (addition)
- O=[SH](=O)Br: activation energy 48.6 ± 0.3 kcal/mol  (addition)

---

Reactions of C#N.O=S=O
- O=S12=NC1O2: activation energy 47.1 ± 0.3 kcal/mol
- O=S1C=NO1: activation energy 80.9 ± 0.4 kcal/mol  ([2+2] cycloaddition)
- N#COSO: activation energy 81.4 ± 2.0 kcal/mol  (addition)

---

Reactions of O=S=O.S
- O=S(O)S: activation energy 30.4 ± 0.3 kcal/mol  (addition)

---

Reactions of BO.O=S=O
- O=S1O[BH2-][OH+]1: activation energy 14.6 ± 0.4 kcal/mol  ([2+2] cycloaddition)
- BOS(=O)O: activation energy 32.7 ± 0.3 kcal/mol  (addition)

---

Reactions of NO.O=S=O
- O=S(O)NO: activation energy 23.3 ± 0.3 kcal/mol  (addition)
- NOS(=O)O: activation energy 24.1 ± 0.3 kcal/mol  (addition)
- O=[SH](=O)NO: activation energy 60.9 ± 0.4 kcal/mol  (addition)

---

Reactions of C=CC(=C)C.O=S=O
- CC1=CCOS(=O)C1: activation energy 15.9 ± 0.6 kcal/mol  ([4+2] cycloaddition)
- CC1=CCS(=O)OC1: activation energy 19.5 ± 0.6 kcal/mol  ([4+2] cycloaddition)
- C=CC(=C)CS(=O)O: activation energy 24.2 ± 0.6 kcal/mol  (addition)
- C=C=C(C)CS(=O)O: activation energy 34.7 ± 0.6 kcal/mol  (addition)
- C=CC1(C)CS(=O)O1: activation energy 36.8 ± 0.6 kcal/mol  ([2+2] cycloaddition)
- CC12CC1CS(=O)O2: activation energy 50.4 ± 0.6 kcal/mol

---

Reactions of CN=[N+]=[N-].O=S=O
- CN1N=NOS1=O: activation energy 18.1 ± 0.5 kcal/mol  ([3+2] cycloaddition)
- CN1N=NS(=O)O1: activation energy 34.4 ± 0.5 kcal/mol  ([3+2] cycloaddition)

---

Reactions of COO.O=S=O
- COOS(=O)O: activation energy 28.5 ± 0.5 kcal/mol  (addition)
- COS(=O)OO: activation energy 57.9 ± 0.4 kcal/mol